Isomers, calculated energies in kJ/mol (gas phase, electronic energies; best shapes found; ±2 kJ/mol)

C/C=C(/F)C(=O)C(C)CF < C=C/C(F)=C(\O)C(C)CF < C=C[C@]1(F)O[C@H]1[C@H](C)CF < C[C@H](CF)C1=C(F)[C@H](C)O1
0, 47, 84, 118

CCOC(=O)C(C)Br < C=CC(O)(Br)OCC < CCO[C@]1(Br)O[C@@H]1C
0, 111, 158

C=C(S)/C(C)=C/OC < CO[C@H]1CC(=S)[C@H]1C < COC1CC(S)=C1C
0, 9, 20

C=CSC(C)=O < CC(=O)C1CS1 < CC(=S)CC=O < CC1OCC1=S < C=C1OCC1S < CC1(C=S)CO1 < CC1=C(S)CO1 < C[C@]12OC[C@H]1S2 < C[C-]1C2CO[S+]12
0, 10, 30, 111, 118, 120, 121, 124, 289

C=C(S)C(=N)C(=C)CO < C/C(S)=C1/NC/C1=C/O < CC(=S)C1=C(CO)CN1 < SC1COCC2=C1NC2 < C=C(S)C1=C(CO)CN1 < OC[C@]12CN[C@H]1C(=S)C2
0, 42, 52, 65, 71, 82

Nc1cccs1 < C#CCC(N)=S < C#C/C=C(\N)S < C#CCC(=N)S < NC(=S)C1C=C1
0, 130, 174, 179, 203

CP(C)CC(N)=S < CP1CC(C)(N)S1 < C=C(N)SP(C)C < CP(C)CC(=N)S < CP(C)/C=C(\N)S < CP1CC(N)(S)C1 < CP(C)/C=C(\[NH3+])[S-] < CP(C)/C=C(/[NH3+])[S-]
0, 18, 31, 47, 59, 86, 140, 155

N/C=N/C(N)C(=O)CN < NCC(=O)/C=N/C(N)N < NCC(O)=C=NC(N)N
0, 32, 128

C/C([SiH2]F)=C(\N)CCC=O < C/C([SiH3])=C1/C[C@H](F)[C@@H](O)N1 < C[C@]1([SiH3])C(=N)C[C@@H](F)[C@@H]1O < C/C([SiH3])=C(\N)CC(F)C=O < C[C@]1([SiH3])OC[C@H](F)CC1=N
0, 197, 200, 237, 240

C[C@@H](N)[C@@H](O)[C@@H](C)C=N < C/C(=C\N)[C@H](O)[C@@H](C)N < C/C(=C\N)[C-](O)C(C)[NH3+]
0, 5, 280